Calculated reaction energies (gas phase, no zero-point energy; products apart; closed-shell steps only)

reaction, reaction energy (kJ/mol)
COCC(=O)NOC>>C=O.COCC(=N)O  -71 ± 2
COCC(=O)NOC>>CO/C=C(/O)NOC  92 ± 2
COCC(=O)NOC>>C=C(O)NOC.C=O  122 ± 2
C[C@@H]1ON1[C@H](N)O>>CC1ON1C=O.N  50 ± 2
C[C@@H]1ON1[C@H](N)O>>CC(=O)NC(N)O  -290 ± 2
C[C@@H]1ON1[C@H](N)O>>CC1NO1.N=CO  58 ± 2
C[C@@H]1ON1[C@H](N)O>>CC1ON1C=N.O  67 ± 2
C=CC(=S)C(C)=O>>CC1=[O+]CC=C1[S-]  61 ± 2
C=CC(=S)C(C)=O>>C=CC(=[SH+])C(=C)[O-]  183 ± 9
C=CC(=S)C(C)=O>>C=C=C(S)C(C)=O  45 ± 2
C=CC(=S)C(C)=O>>C=CC(=S)C(=C)O  20 ± 2
C=CC(=S)C(C)=O>>C=C=O.CC=C=S  128 ± 2